Isomers by computed energy, kcal/mol (gas phase, electronic energies; best shapes found; ±0.6 kcal/mol)

isomer,energy
C=CN(CC)C(C)=O,0
CCC/C=N/C(C)=O,2
CC/N=C/CC(C)=O,9
C=C/N=C(\C)OCC,17
C=CN(CC)C(=C)O,24